Loss of hydrogen chloride: 6 computed examples (gas phase, no zero-point energy; products apart; closed-shell steps only; from a machine-learned potential)

(reaction energy, barrier; kcal/mol)
N[SiH](O)CCl → Cl.N[SiH]1CO1: +50 ± 1, 75 ± 1
CC[C@H]1C[C@]1([SiH3])Cl → CCC1CC1=[SiH2].Cl: +41 ± 1, 78 ± 2
C=C[C@H]1CC[C@]1(C)Cl → C=CC1=C(C)CC1.Cl: +18 ± 1, 54 ± 1
O/N=C(/Cl)C(S)Cl → Cl.O/N=C(/Cl)C=S: +14 ± 1, 43 ± 1
C/C=C(\C)SC(Cl)CC → C/C=C/S/C(C)=C/C.Cl: +17 ± 1, 42 ± 1
C=C1SC(=O)C(S)=CC1Cl → C=C1C=CC(=S)C(=O)S1.Cl: +12 ± 1, 42 ± 2